Computed reactions, easiest found (electronic energies, gas phase; relative to separate molecules; products apart, ions in contact; closed-shell steps only)

reaction, barrier, reaction energy (kcal/mol)
CC(C)=C1CNC1=O >> CC(C)=C1CN=C1O  63.2 ± 0.6  15.2 ± 0.6
CC(C)=C1CNC1=O >> C=C=C(C)C.N=C=O  64.8 ± 0.6  21.7 ± 0.6
CC(C)=C1CNC1=O >> C=N.CC(C)=C=C=O  73.1 ± 0.6  50.5 ± 0.6
CC(C)=C1CNC1=O >> CC(C)=CCN=C=O  89.9 ± 0.6  -5.9 ± 0.6
CC(C)=C1CNC1=O >> CC(C)C(=C=O)C=N  96.3 ± 2.1  7.7 ± 0.6
C=C(N)C(S)Cl.S=C1C=CCO1 >> N=C(C[C@]1(S)C=CCO1)[C@@H](S)Cl  17.2 ± 0.8  -7.6 ± 0.8
C=C(N)C(S)Cl.S=C1C=CCO1 >> C=C(N[C@H]1COC(=S)C1)[C@H](S)Cl  48.7 ± 0.9  -15.0 ± 0.8
CC(CF)CC#CSSCO >> CC(CF)CC=C=S.OC=S  33.4 ± 0.8  1.9 ± 0.8
CC(CF)CC#CSSCO >> C=O.CC(CF)CC=C=S=S  49.2 ± 0.8  28.3 ± 0.8
CC(CF)CC#CSSCO >> C=O.CC(CF)CC#CSS  54.1 ± 0.8  20.6 ± 0.8
CC(CF)CC#CSSCO >> C=C(C)CC#CSSCO.F  65.3 ± 0.8  11.8 ± 0.8
C1=C2CN2CC1.C=NC1=CC1 >> C1CN2C[C@]23[C@H]1CN=C1C[C@@H]13  6.9 ± 0.8  -81.8 ± 0.8
C1=C2CN2CC1.C=NC1=CC1 >> C1C2=NC[C@]34CN3CC[C@@H]4[C@@H]12  8.5 ± 0.8  -82.6 ± 0.8
C1=C2CN2CC1.C=NC1=CC1 >> C1=CC2=[N+](C1)C2.C[N-]C1=CC1  37.2 ± 0.8  24.2 ± 2.1
C1=C2CN2CC1.C=NC1=CC1 >> C1=C2C(CN=C3CC3)N2CC1  50.2 ± 0.8  -42.7 ± 0.8
CCOCC(C=O)CC >> C=C.CCOC/C=C/O  61.6 ± 0.4  34.3 ± 0.4
CCOCC(C=O)CC >> C=O.CC/C=C\OCC  69.8 ± 0.4  27.9 ± 0.4
CCOCC(C=O)CC >> C=C.CCC(C=O)CO  71.3 ± 0.4  17.7 ± 0.4
CCOCC(C=O)CC >> CCOC/C(=C\O)CC  71.8 ± 0.4  4.2 ± 0.4
CCOCC(C=O)CC >> C/C=C\COCC.C=O  76.9 ± 0.4  31.4 ± 0.4
CCOCC(C=O)CC >> CC[C@H]1CO[C@@H](C)[C@H]1O  77.5 ± 0.4  -10.2 ± 0.4
C=CC/C=C(/C)F >> C=C(F)[C@H]1C[C@H]1C  54.9 ± 0.5  6.2 ± 0.5
C=CC/C=C(/C)F >> C=C(F)[C@H]1C[C@@H]1C  67.8 ± 0.5  4.9 ± 0.5
C=CC/C=C(/C)F >> C/C(F)=C/C1CC1  68.8 ± 0.5  6.7 ± 0.5
C=CC/C=C(/C)F >> C=C=CCC=C.F  72.3 ± 0.5  28.8 ± 0.5
C=CC/C=C(/C)F >> C[C@H](F)[C@@]12C[C@@H]1C2  76.4 ± 0.5  23.2 ± 0.5
C=CC/C=C(/C)F >> C/C(F)=C1\CC1C  82.5 ± 0.5  15.0 ± 0.5
C=CC/C=C(/C)F >> C/C=C\C=C(\C)F  87.4 ± 0.5  -5.6 ± 0.5
C=CC/C=C(/C)F >> C=CC/C(F)=C/C  100.9 ± 0.6  0.4 ± 0.5
C=C(C#N)C(=S)Br >> N#CC1=C(Br)SC1  30.0 ± 0.5  1.3 ± 0.5
C=C(C#N)C(=S)Br >> N#C[C@]12C[C@@]1(Br)S2  59.9 ± 2.1  30.4 ± 0.5
C=C(C#N)C(=S)Br >> C#CC(=S)Br.[C-]#[NH+]  122.5 ± 0.5  58.6 ± 0.5
CC(/C=C/Cl)CCO >> C[C@H]1CCO[C@@H]1CCl  57.6 ± 0.6  -11.7 ± 0.6
CC(/C=C/Cl)CCO >> C[C@H]1CCO[C@H]1CCl  58.9 ± 0.6  -10.1 ± 0.6
CC(/C=C/Cl)CCO >> C/C=C/CCl.C=CO  60.8 ± 0.6  19.7 ± 0.6
CC(/C=C/Cl)CCO >> C/C=C\CCl.C=CO  61.9 ± 0.6  21.1 ± 0.6
CC(/C=C/Cl)CCO >> C[C@H]1CCO[C@@H](Cl)C1  67.9 ± 0.6  -15.6 ± 0.6
CC(/C=C/Cl)CCO >> C=CC(C)/C=C/Cl.O  72.3 ± 0.6  13.1 ± 0.6
CC(/C=C/Cl)CCO >> C=O.CC(C)/C=C/Cl  94.8 ± 0.6  18.9 ± 0.6